Addition, calculated (gas phase, electronic energies; relative to separate molecules; closed-shell steps only; machine-learned potential, ±0.03 eV)

barrier, reaction energy in eV
C#CC/C=C/CCl.C1=CCC=C1>>C#CCCC(CCl)C1C=CC=C1  1.35  -1.02
O=CO.OCC/C=C/CCl>>O=COC(CCO)CCCl  1.37  -0.73
C=CO.CC/C=C/CCl>>C/C=C/C(CCl)CCO  1.72  -0.92
Cl/C=C\CCl.O=CO>>OC(O)C(Cl)/C=C/Cl  1.86  -0.06
CC(=O)O.OB(O)/C=C/CCl>>C=C(O)OC(CCl)CB(O)O  2.11  0.56
Cl/C=C\CCl.NO>>NOC(CCl)CCl  2.19  -0.81